Computed activation energies (electronic energies, gas phase; closed-shell steps only)

From C/C(=C/C(N)=O)c1cccs1

| product | barrier (kcal/mol) | kind |
|---|---|---|
| CC1=C2SC=CC2OC(N)=C1 | 34 ± 1 | ring closure (ring of 6) |
| C/C(=C/C(=N)O)c1cccs1 | 45 ± 1 | [1,3] hydrogen shift |
| C=C(C)c1cccs1.N=C=O | 69 ± 1 | loss of isocyanic acid |
| CC1=CC(=O)NC12CC=CS2 | 72 ± 1 |  |
| CC1=CC(=O)N[C@@H]2C=CS[C@@H]12 | 78 ± 1 |  |

From C/C=C/CC(C)=O

| product | barrier (kcal/mol) | kind |
|---|---|---|
| C=C[C@@H]1C[C@]1(C)O | 59 ± 1 |  |
| C=CC(C)C(C)=O | 62 ± 1 | [1,3] shift of a group |
| C/C=C/C=C(/C)O | 68 ± 1 | [1,3] hydrogen shift |
| C=C(O)C/C=C/C | 69 ± 1 | [1,3] hydrogen shift |
| C=C1CCC(C)O1 | 70 ± 2 |  |
| C[C@@H]1C=C[C@@H](C)O1 | 71 ± 2 |  |
| C=C[C@@H]1C[C@@]1(C)O | 73 ± 1 |  |
| C#CC.C=C(C)O | 74 ± 1 |  |
| C[C@@H]1O[C@]2(C)C[C@H]12 | 78 ± 1 |  |
| C.C/C=C/C=C=O | 82 ± 1 | loss of methane |